Computed reactions, easiest found (gas phase, no zero-point energy; reactants and products apart)

reaction, reaction energy, barrier (kcal/mol)
CC1=C(N)C(C)C=N1>>CC1=CN=C(C)C1N,2.6 ± 0.6,31.3 ± 0.6
CC1=C(N)C(C)C=N1>>CC1=NC=CC1(C)N,2.9 ± 0.6,48.7 ± 0.6
CC1=C(N)C(C)C=N1>>CC1=N[C@@H]2C[C@@H]2[C@H]1N,11.6 ± 0.6,78.4 ± 0.6
CC1=C(N)C(C)C=N1>>CC1=NCC(C)C1=N,-5.1 ± 0.6,83.1 ± 0.6
CC1=C(N)C(C)C=N1>>CC/C=N\C(C)=C=N,31.0 ± 0.6,107.0 ± 0.6
C1=CCC=C1.N#CCCCO>>OCCC=C=NC1CC=CC1,11.5 ± 0.8,48.7 ± 0.8
C1=CCC=C1.N#CCCCO>>N#C[C@@H]1CC=C[C@@H]1CCCO,-17.5 ± 0.8,68.9 ± 2.1
C1=CCC=C1.N#CCCCO>>C1=CCC=C1.N=C=CCCO,27.8 ± 0.8,81.5 ± 0.8